Loss of hydrogen cyanide, calculated (electronic energies, gas phase; closed-shell steps only; ±0.02 eV)

barrier in eV
CCC(C)(N)C(=C=O)C=N>>C#N.CCC(C)(N)C#CO  2.49
C#CC(=N)C=N>>C#C[C]N.C#N  1.99
COC=C=CC=N>>C#CCOC.C#N  2.10
C=N[SiH](C)O/C=C/C>>C#N.C/C=C/O[SiH2]C  2.91